[4+2] cycloaddition: 12 computed examples (gas phase, no zero-point energy; relative to separate molecules)

(barrier, reaction energy; kcal/mol)
C=C/C(C)=C/N.O=C1CN=C1F>>CC1=CC[C@@]2(F)C(=O)CN2[C@H]1N  11.7 ± 0.8  -35.0 ± 0.8
N=CC#CN=S.O=NC=C(S)S>>N=CC1=C=NSC(S)(S)C1N=O  16.8 ± 2.2  -33.3 ± 2.2
CC(=O)S.O=C=NN=S>>CC1(S)OC(=O)N=NS1  18.1 ± 0.6  -18.5 ± 0.6
C/C=C1/N=CS1.C=C=CC1C=C1>>C=C=C[C@@H]1[C@@H]2[C@H]1[C@H](C)C1=N[C@@H]2S1  22.0 ± 0.9  -20.4 ± 0.8
C/C(C=N)=C/F.CC/C=C/N>>CC[C@@H]1[C@@H](N)NC=C(C)[C@@H]1F  24.6 ± 0.8  -40.6 ± 0.8
CC=C=C=C=O.Fc1ccsc1>>C[C@@H]1C#CC(=O)[C@H]2SC=C[C@@]12F  28.3 ± 0.8  -1.7 ± 0.9
C/N=N\OOC.C=C/C=C/O>>COON1C(O)C=CCN1C  31.6 ± 0.8  -20.2 ± 0.8
CC=C=C=C=O.Fc1ccsc1>>C[C@@H]1C#CC(=O)[C@]2(F)C=CS[C@H]12  33.4 ± 0.9  0.7 ± 0.9
C/C=C1/N=CS1.C=C=CC1C=C1>>C=C1[C@@H](C)C2=N[C@@H](S2)[C@@H]1C1C=C1  34.5 ± 0.8  -9.9 ± 0.8
Br/C=C/C1=CC1.O=C(O)CCO>>OCC[C@@]1(O)O[C@@H](Br)C=C2C[C@H]21  36.8 ± 0.8  -6.7 ± 0.8
N/C=C(\Cl)CN.OC1=NCC1=S>>NC[C@@]1(Cl)SC2=C(O)N(C2)[C@@H]1N  37.9 ± 0.8  28.6 ± 0.9
C=C=Cc1nc[nH]n1.OC(O)=S>>C=C1C=C2N=CNN2SC1(O)O  39.8 ± 0.8  10.8 ± 0.8